Isomers, calculated energies in kJ/mol (electronic energies, gas phase; best shapes found; ±3 kJ/mol)

C=C(C(C)=O)N(S)/C=C/Cl < C=C=C(C)OC(Cl)/C=N\S < C=CC1(C)OC(Cl)=CN=[SH]1
0, 107, 113